Calculated reactions (gas phase, no zero-point energy; relative to separate molecules; closed-shell steps only; machine-learned potential)

CN1NC1C=O.COC(Cl)C#N

| product | barrier (kcal/mol) | kind |
|---|---|---|
| COC(Cl)=C=N[C@@H](O)[C@@H]1NN1C | 42.7 ± 0.8 | addition |

* * *

NC1C=CC/C1=C\F

| product | barrier (kcal/mol) | kind |
|---|---|---|
| FC=C1C=CC=C1.N | 56.9 ± 0.6 | loss of ammonia |
| N[C@@H]1C=C[C@H]2[C@H](F)[C@H]21 | 71.2 ± 2.1 |  |
| F/C=C1\CC[C@@H]2N[C@H]12 | 79.4 ± 0.6 |  |
| FC[C@@]12CC=C[C@@H]1N2 | 80.0 ± 0.6 |  |
| N=C/C=C\C/C=C\F | 98.0 ± 0.6 |  |

* * *

C=CC1SN1N=C

| product | barrier (kcal/mol) | kind |
|---|---|---|
| C1=CSN=NCC1 | 25.1 ± 0.5 | [3,3] sigmatropic shift |
| C=C/C(S)=N\N=C | 40.5 ± 2.1 |  |
| N#[N+]CC/C=C/[S-] | 41.0 ± 0.6 |  |
| C1N=N[C@@H]2SC[C@H]12 | 45.1 ± 2.1 |  |
| C=CC=S.[CH2-][N+]#N | 47.0 ± 2.1 | retro-[2+1] cycloaddition |